Calculated reaction energies (electronic energies, gas phase; products apart; ±0.7 kcal/mol)

O=C=C(Cl)C1=NC(Cl)NS1
  Cl.O=C=C(Cl)c1ncns1   ΔE = -12 kcal/mol  (loss of hydrogen chloride)
  O=C1SNC(Cl)N=C=C1Cl   ΔE = 18 kcal/mol  ([1,3] shift of a group)
  N/C(Cl)=N\C(=S)C(Cl)=C=O   ΔE = -15 kcal/mol
  N/C(Cl)=N\C1=C(Cl)C(=O)S1   ΔE = -16 kcal/mol